Easiest reactions found, calculated (gas phase, electronic energies; products apart; closed-shell steps only; machine-learned potential)

{
  "reactant": "FC1=CCC[C@H]1[C@@H]1CO1",
  "reactions_kcal_mol": [
    {
      "product": "O=CCC1CCC=C1F",
      "barrier": 59,
      "reaction_energy": -23,
      "error": 1
    },
    {
      "product": "OC/C=C1\\CCC=C1F",
      "barrier": 61,
      "reaction_energy": -15,
      "error": 1
    },
    {
      "product": "CC(=O)C1CCC=C1F",
      "barrier": 62,
      "reaction_energy": -29,
      "error": 2
    },
    {
      "product": "C1CO1.FC1=CCC=C1",
      "barrier": 79,
      "reaction_energy": 23,
      "error": 1
    }
  ]
}